[R]C1=CCC1 with phosphaethene (addition): calculated barriers for 15 substituents R (electronic energies, gas phase; relative to separate molecules; lowest routes found; machine-learned potential)

R = dihydroxyboryl: C=P.OB(O)C1=CCC1 → CPC1CC=C1B(O)O

barrier, reaction energy (kcal/mol)
R = amino, 13.8 ± 0.5, -30.8 ± 0.5
R = phenoxy, 13.8 ± 0.9, -30.8 ± 0.9
R = acetyl, 14.3 ± 0.6, -30.5 ± 0.6
R = dihydroxyboryl, 14.3 ± 0.6, -33.6 ± 0.6
R = allyl, 15.3 ± 0.6, -30.9 ± 0.6
R = 2-thienyl, 16.1 ± 0.8, -30.8 ± 0.8
R = 4-fluorophenyl, 16.4 ± 0.9, -30.8 ± 0.9
R = benzyl, 16.6 ± 0.9, -30.8 ± 0.9
R = vinyl, 17.6 ± 0.6, -30.6 ± 0.6
R = 2-hydroxyethyl, 17.8 ± 0.6, -30.5 ± 0.6
R = ethynyl, 18.1 ± 0.6, -30.2 ± 0.6
R = acetoxy, 18.2 ± 0.7, -29.9 ± 0.7
R = bromo, 18.2 ± 0.5, -29.8 ± 0.5
R = fluoro, 19.3 ± 0.5, -29.3 ± 0.5
R = H, 19.8 ± 0.4, -29.9 ± 0.4